Easiest reactions found, calculated (electronic energies, gas phase; relative to separate molecules)

# CC(C)(C)C1=CC(=O)NC1=O.O=[O+][O-]

| product | reaction energy (kcal/mol) | barrier (kcal/mol) |
|---|---|---|
| CC(C)(C)[C@]12OOO[C@H]1C(=O)NC2=O | -50.3 ± 1.0 | 5.8 ± 1.0 |
| CC(C)(C)C1=C(OOO)C(=O)NC1=O | -45.5 ± 1.0 | 39.0 ± 2.3 |

---

# C[Si](C)(C)C1=CC(=O)NC1=O.O=[O+][O-]

| product | reaction energy (kcal/mol) | barrier (kcal/mol) |
|---|---|---|
| C[Si](C)(C)[C@]12OOO[C@H]1C(=O)NC2=O | -49.3 ± 1.0 | 3.7 ± 1.0 |
| C[Si](C)(C)C1=C(OOO)C(=O)NC1=O | -48.3 ± 1.0 | 36.7 ± 2.3 |